Isomers, calculated energies in kJ/mol (electronic energies, gas phase; best shapes found; ±2 kJ/mol)

isomer,energy
C[C@H]1CC[Si@H](O)O1,0
C[C@H]1CC[Si@@H](O)O1,0
C=C[SiH](O)OCC,81
CCO[Si@H]1O[C@@H]1C,206
CCO[Si@H]1O[C@H]1C,215

isomer,energy
CP(C)c1cnco1,0
CP(C)C=C=NC=O,102
CP1CC12C=NCO2,109
[C-]#[N+]/C=C(\O)P(C)C,121

isomer,energy
CBC(=C=O)CC,0
CB/C(C=O)=C\C,49
CBC1CCC1=O,61
CBC1(C=O)CC1,69
CCC1BCC1=O,86
C/B=C(\C=O)CC,98

isomer,energy
CB(C)C(C)C=O,0
CCC(=O)B(C)C,5
CBC(C)C(C)=O,21
C[BH-](C)C(C)C#[O+],114